Lowest calculated barriers found (gas phase, electronic energies; relative to separate molecules; products apart, ions in contact; closed-shell steps only)

reactant: C/C(CO)=C1/C=CC=[S+]1
product: CC(C=[OH+])c1cccs1
barrier: 23.9 ± 0.6 kcal/mol
reaction energy: 8.6 ± 0.6 kcal/mol

reactant: C/C(CO)=C1/C=CC=[S+]1
product: C=C(C[OH2+])c1cccs1
barrier: 37.5 ± 0.7 kcal/mol
reaction energy: 20.8 ± 0.6 kcal/mol

reactant: C/C(CO)=C1/C=CC=[S+]1
product: C/C(=C\O)C1=[S+]C=CC1
barrier: 44.8 ± 0.7 kcal/mol
reaction energy: -1.1 ± 0.7 kcal/mol

reactant: C/C(CO)=C1/C=CC=[S+]1
product: C=C=C1C=CC=[S+]1.CO
barrier: 126.4 ± 0.6 kcal/mol
reaction energy: 47.2 ± 0.6 kcal/mol

---

reactant: CC(N)NN.N=C(O)OC=S
product: CC(N)NNC(=N)O.OC=S
barrier: 28.1 ± 0.8 kcal/mol
reaction energy: -16.2 ± 0.8 kcal/mol

---

reactant: C/C=C(\C)CNC
product: C=C(C)CC.C=N
barrier: 50.4 ± 0.5 kcal/mol
reaction energy: 15.4 ± 0.5 kcal/mol

reactant: C/C=C(\C)CNC
product: C[C@H]1CN(C)[C@@H]1C
barrier: 77.1 ± 2.1 kcal/mol
reaction energy: 3.8 ± 0.5 kcal/mol

reactant: C/C=C(\C)CNC
product: C[C@H]1CNC[C@@H]1C
barrier: 97.9 ± 0.6 kcal/mol
reaction energy: -15.3 ± 0.5 kcal/mol

reactant: C/C=C(\C)CNC
product: C/C=C\C.C=NC
barrier: 105.1 ± 0.5 kcal/mol
reaction energy: 20.8 ± 0.5 kcal/mol

---

reactant: N#Cc1ccc(/C=C(\[O-])N=[N+]=[N-])cc1
product: N#Cc1ccc(/C=C2/N=N[N-]O2)cc1
barrier: 17.7 ± 1.0 kcal/mol
reaction energy: 12.7 ± 1.0 kcal/mol

---

reactant: C=C=CC(C)C(C)(C)F
product: C=C=CC(C)C(=C)C.F
barrier: 57.2 ± 0.7 kcal/mol
reaction energy: 18.2 ± 0.6 kcal/mol

reactant: C=C=CC(C)C(C)(C)F
product: C=C[C@H]1C[C@@](C)(F)[C@H]1C
barrier: 58.0 ± 2.1 kcal/mol
reaction energy: -7.6 ± 0.6 kcal/mol

reactant: C=C=CC(C)C(C)(C)F
product: C=C=CC(C)=C(C)C.F
barrier: 58.9 ± 0.6 kcal/mol
reaction energy: 14.1 ± 0.7 kcal/mol

---

reactant: CC1(C)O[C@]2(Cl)S[C@]12C
product: CC1(C)SC1(C)C(=O)Cl
barrier: 30.9 ± 0.6 kcal/mol
reaction energy: -27.8 ± 0.6 kcal/mol

reactant: CC1(C)O[C@]2(Cl)S[C@]12C
product: CC1(C)OC(=S)C1(C)Cl
barrier: 42.9 ± 2.1 kcal/mol
reaction energy: -19.0 ± 0.6 kcal/mol

reactant: CC1(C)O[C@]2(Cl)S[C@]12C
product: C=C1C(C)(C)OC1(S)Cl
barrier: 59.1 ± 0.7 kcal/mol
reaction energy: -0.2 ± 0.6 kcal/mol

---

reactant: C=CO[C@H]1ON=C1[C@@H](C)Cl
product: C=CO/C=C(/N=O)C(C)Cl
barrier: 24.8 ± 0.7 kcal/mol
reaction energy: 0.7 ± 0.7 kcal/mol

reactant: C=CO[C@H]1ON=C1[C@@H](C)Cl
product: CC(Cl)C1=CON1CC=O
barrier: 45.1 ± 0.7 kcal/mol
reaction energy: 1.1 ± 0.7 kcal/mol

reactant: C=CO[C@H]1ON=C1[C@@H](C)Cl
product: C=COC1ON=C1C=C.Cl
barrier: 57.7 ± 0.8 kcal/mol
reaction energy: 16.9 ± 0.7 kcal/mol

reactant: C=CO[C@H]1ON=C1[C@@H](C)Cl
product: C=COC=O.CC(Cl)=C=N
barrier: 64.8 ± 0.7 kcal/mol
reaction energy: -22.6 ± 0.7 kcal/mol

reactant: C=CO[C@H]1ON=C1[C@@H](C)Cl
product: C=C=O.CC(Cl)C1=CON1
barrier: 66.9 ± 0.7 kcal/mol
reaction energy: 19.5 ± 0.7 kcal/mol

---

reactant: CCC(C=S)OC
product: C=O.CC/C=C/S
barrier: 42.0 ± 0.5 kcal/mol
reaction energy: 11.0 ± 0.5 kcal/mol

reactant: CCC(C=S)OC
product: C=C.CO/C=C/S
barrier: 48.6 ± 0.5 kcal/mol
reaction energy: 27.1 ± 0.5 kcal/mol

reactant: CCC(C=S)OC
product: CC/C(=C\S)OC
barrier: 59.7 ± 0.5 kcal/mol
reaction energy: -4.8 ± 0.5 kcal/mol

reactant: CCC(C=S)OC
product: CCC=C=S.CO
barrier: 71.7 ± 0.5 kcal/mol
reaction energy: 17.1 ± 0.5 kcal/mol